Computed reactions, easiest found (gas phase, electronic energies; products apart; closed-shell steps only; machine-learned potential)

BNC(=O)O

| product | barrier (kcal/mol) | reaction energy (kcal/mol) | kind |
|---|---|---|---|
| BN=C(O)O | 54.5 ± 0.4 | 27.7 ± 0.3 | [1,3] hydrogen shift |
| BN=C=O.O | 62.5 ± 0.4 | 24.4 ± 0.3 | loss of water |

CNC(C)CN(C=O)CF

| product | barrier (kcal/mol) | reaction energy (kcal/mol) | kind |
|---|---|---|---|
| CNC(C)CNCF.[C-]#[O+] | 87.8 ± 0.7 | 13.4 ± 0.7 | loss of carbon monoxide |
| CNC(C)C.O=C=NCF | 100.3 ± 0.8 | 13.2 ± 0.7 |  |
| CF.CNC(C)CN=C=O | 101.6 ± 0.7 | 14.2 ± 0.7 | loss of fluoromethane |
| C=NCF.CNC(C)C=O | 106.5 ± 0.7 | 37.3 ± 0.7 |  |